Isomers, calculated energies in kcal/mol (gas phase, electronic energies; best shapes found)

| isomer | energy |
|---|---|
| OP1NC=CO1 | 0.0 |
| O=PN/C=C\O | 9.8 ± 0.5 |
| O=PN/C=C/O | 16.9 ± 0.5 |
| O=CC1NP1O | 25.9 ± 0.5 |
| O=CC1[NH2+]P1[O-] | 29.6 ± 0.5 |
| [O-]/C=C\[NH+]=P/O | 36.4 ± 0.5 |
| [O-]/C=C/[NH+]=P\O | 41.9 ± 0.5 |

| isomer | energy |
|---|---|
| Cc1sccc1P | 0.0 |
| C=C1SCC=C1P | 15.8 ± 0.5 |
| C=C1SC[C@@H]2P[C@H]12 | 17.5 ± 0.5 |
| C=CC1(P)SC1=C | 46.7 ± 0.5 |
| CC1=[S+]CC=C1[PH-] | 48.1 ± 2.1 |
| C=CC1(P)CC1=S | 55.7 ± 0.5 |

| isomer | energy |
|---|---|
| C/C(Br)=C\C(=O)O | 0.0 |
| CC(O)(Br)C=C=O | 21.8 ± 0.5 |
| CC1(Br)C=C(O)O1 | 38.7 ± 0.5 |
| CC1=CC(O)(Br)O1 | 39.4 ± 0.5 |

| isomer | energy |
|---|---|
| C=C1NCC(O)(CC)S1 | 0.0 |
| C=C1NCC(S)(CC)O1 | 7.0 ± 0.6 |
| C#CNCC(O)(S)CC | 39.4 ± 0.6 |

| isomer | energy |
|---|---|
| CO[SiH](C)[Cl+][Al-]([Cl])([Cl])[Cl] | 0.0 |
| COC[SiH2][Cl+][Al-]([Cl])([Cl])[Cl] | 52.5 ± 0.6 |
| C[OH+]C[SiH-][Cl+][Al-]([Cl])([Cl])[Cl] | 93.3 ± 0.6 |

| isomer | energy |
|---|---|
| C/C=C(/C[SiH2]Cl)OCC | 0.0 |
| CCC(C)(Cl)C(=O)C[SiH3] | 13.6 ± 0.6 |
| CCO/C(C[SiH3])=C(\C)Cl | 37.0 ± 0.6 |